[R]CC(=O)F with hydrogen cyanide: computed barriers against R (electronic energies, gas phase; relative to separate molecules; lowest routes found; from a machine-learned potential, ±0.6 kcal/mol)

R = silyl: C#N.O=C(F)C[SiH3] → O=C(C[SiH3])/N=C\F

barrier, reaction energy (kcal/mol)
silyl: 48.4, -1.5
2-thienyl: 48.5, -3.0
H: 48.6, -1.1
chloro: 49.2, -3.5
fluoromethyl: 49.2, -1.9
methoxy: 49.2, -1.7
trifluoromethyl: 50.2, -2.6